[R]C=C with hydroxide (hydrogen transfer between molecules): calculated barriers against R (electronic energies, gas phase; relative to the pair in contact; products in contact; lowest routes found; ±0.5 kcal/mol)

R = chloro: C=CCl.[OH-] → C=[C-]Cl.O

| R | barrier (kcal/mol) | reaction energy (kcal/mol) |
|---|---|---|
| chloro | 1 | -6 |
| trifluoromethyl | 1 | -4 |
| 2-thienyl | 7 | 4 |
| oxiranyl | 9 | 6 |
| acetyl | 9 | 2 |
| trimethylsilyl | 10 | 7 |
| benzyl | 12 | 10 |